Isomers, calculated energies in kcal/mol (gas phase, no zero-point energy; best shapes found; ±0.7 kcal/mol)

isomer,energy
CCCN(C=S)SCN=N,0
CCCN1SCN=NC1S,6
CCCN1SCN=[NH+]C1[S-],24
CCC[NH+]1SCN=NC1[S-],29

---

isomer,energy
CC(C(=O)[O-])c1ccc(N)cc1,0
C/C(=C(\[O-])O)c1ccc(N)cc1,15
CC(C(=O)O)c1c[c-]c(N)cc1,43

---

isomer,energy
O=c1ccc(O)ns1,0
O=c1ccc(=O)s[nH]1,3
OC1=C=CC(O)=NS1,51

---

isomer,energy
C=NC/C(F)=C\C(=S)NC,0
CN1CC(F)=CC(=S)N1C,9
C=NC/C(F)=C\C(S)=N\C,14
C=NC(=S)/C=C(/F)CNC,15
C=[N+]1C([S-])=CC(F)CN1C,39

---

isomer,energy
C=C1C[C@H]2CCCC[C@@]2(Cl)C1,0
C=CCCC1(Cl)CCC(=C)C1,22
C=C1C/C=C/CCCC(Cl)C1,30
C=C1/C=C/CCCCC(Cl)C1,32

---

isomer,energy
CC(=O)OC(Cc1ccc(N)cc1)C(=O)[O-],0
C=C([O-])OC(Cc1ccc(N)cc1)C(=O)O,14
CC(=O)O/C(Cc1ccc(N)cc1)=C(\[O-])O,28